Computed reactions, easiest found (electronic energies, gas phase; products apart, ions in contact; closed-shell steps only)

CNC[C@]1([C@H](C)O)CO1

| product | reaction energy (kcal/mol) | barrier (kcal/mol) |
|---|---|---|
| CNCC(CO)C(C)=O | -23 ± 1 | 60 ± 1 |

CON[C@H]1OC[C@H]1F

| product | reaction energy (kcal/mol) | barrier (kcal/mol) |
|---|---|---|
| CO/N=C/C(F)CO | -21 ± 1 | 43 ± 1 |
| C=O.CON/C=C\F | 15 ± 1 | 45 ± 1 |
| CO/N=C\C(F)CO | -20 ± 1 | 56 ± 1 |
| C=CF.CONC=O | -4 ± 1 | 70 ± 2 |

CC1=C(CBr)CCCC1=O

| product | reaction energy (kcal/mol) | barrier (kcal/mol) |
|---|---|---|
| Br.C=C1CCCC(=O)C1=C | 25 ± 1 | 45 ± 1 |
| CC1=C(O)CCC=C1CBr | 12 ± 1 | 86 ± 1 |
| C=CC/C(CBr)=C(/C)C=O | 30 ± 1 | 87 ± 1 |
| C=C/C(CBr)=C(/C)C(=C)O | 35 ± 1 | 91 ± 1 |

C=NOC/C=C/O

| product | reaction energy (kcal/mol) | barrier (kcal/mol) |
|---|---|---|
| C=CC(O)CN=O | 8 ± 1 | 40 ± 1 |
| C=CC=O.C=[NH+][O-] | 17 ± 1 | 48 ± 1 |

C[C@H]1[C@@H](Cl)[C@H]2O[C@@]12C

| product | reaction energy (kcal/mol) | barrier (kcal/mol) |
|---|---|---|
| CC(=O)[C@@H]1[C@@H](C)[C@H]1Cl | -24 ± 1 | 50 ± 1 |
| C[C@H]1[C@@H](Cl)[C@@]1(C)C=O | -16 ± 1 | 61 ± 2 |
| C=C1[C@H](O)[C@H](Cl)[C@@H]1C | -10 ± 1 | 62 ± 1 |
| C=C(Cl)C(C)C(C)=O | -28 ± 1 | 73 ± 1 |

NC[C@H]1[C@H](CBr)[C@@]12NO2

| product | reaction energy (kcal/mol) | barrier (kcal/mol) |
|---|---|---|
| N=C=O.NC/C=C/CBr | -69 ± 1 | 23 ± 2 |

C=C[C@H](C)[C@@H](C)[Si@@H](C)C=O

| product | reaction energy (kcal/mol) | barrier (kcal/mol) |
|---|---|---|
| CC1=CC[C@H](O)[Si@H](C)[C@@H]1C | -17 ± 1 | 39 ± 1 |
| C/C=C/C.C=C[SiH](C)C=O | 21 ± 1 | 57 ± 1 |
| C[C@H]1CCC[C@H]1[Si@@H](C)C=O | -15 ± 1 | 103 ± 1 |

O=C(O)N(O)NBr

| product | reaction energy (kcal/mol) | barrier (kcal/mol) |
|---|---|---|
| N=NC(=O)O.OBr | 8 ± 1 | 45 ± 2 |
| Br.N=[N+]([O-])C(=O)O | 2 ± 1 | 47 ± 1 |
| N[N+](=O)C(=O)O.[Br-] | 15 ± 2 | 49 ± 1 |
| O.O=C(O)/N=N\Br | -22 ± 1 | 49 ± 1 |
| O.O=C(O)/N=N/Br | -17 ± 1 | 52 ± 1 |
| OC1(O)ON1NBr | 27 ± 1 | 63 ± 1 |